Isomers by computed energy, kcal/mol (electronic energies, gas phase; best shapes found; ±0.7 kcal/mol)

C=C[C@@]1(OC)SCC[Si@@H]1C < C=C[Si@H](C)[C@](S)(C=C)OC < C=C[C]SCC[SiH](C)OC < C=[SiH]CCS/C(=C/C)OC
0.0, 19.1, 25.7, 41.3